Isomers by computed energy, kcal/mol (gas phase, electronic energies; best shapes found; machine-learned potential, ±0.5 kcal/mol)

ClC1=NPCPC1  0
C=C(Cl)N1[PH]2=[PH]1C2  16
C/C(Cl)=N\PC=P  23